Computed reactant, transition state and product (gas phase, electronic energies; from a machine-learned potential, ±0.6 kcal/mol)

CC(=O)C(S)=C=C(C)C → CC(C)=C1C(=S)C1(C)O

Reactant (Å):
C -1.8 0.8 1.4
C -2.3 0.1 0.2
O -3.5 -0.0 -0.0
C -1.3 -0.4 -0.8
S -1.9 -1.2 -2.2
C -0.0 -0.3 -0.5
C 1.3 -0.2 -0.3
C 2.0 1.0 -0.7
C 2.0 -1.2 0.5
H -1.1 0.2 2.0
H -1.3 1.7 1.2
H -2.6 1.0 2.1
H -3.2 -1.0 -1.9
H 1.4 1.7 -1.3
H 2.5 1.5 0.2
H 2.9 0.7 -1.4
H 1.4 -2.1 0.7
H 2.8 -1.6 -0.2
H 2.5 -0.8 1.4

Transition state (Å), 36 kcal/mol above it:
C -1.7 0.7 1.3
C -1.8 0.1 -0.1
O -2.6 0.8 -0.8
C -1.4 -1.2 -0.5
S -2.1 -2.2 -1.7
C -0.1 -0.6 -0.4
C 1.1 -0.3 -0.2
C 1.6 1.2 -0.4
C 2.1 -1.3 0.2
H -1.0 0.1 1.9
H -1.4 1.7 1.3
H -2.7 0.6 1.8
H -2.9 0.2 -1.6
H 0.8 1.8 -0.8
H 2.0 1.6 0.5
H 2.4 1.2 -1.2
H 1.7 -2.2 0.3
H 3.0 -1.3 -0.5
H 2.6 -0.9 1.2

Product (Å), at 26 kcal/mol:
C -2.1 0.7 1.3
C -1.6 0.2 0.0
O -2.1 1.0 -1.0
C -1.3 -1.2 -0.2
S -1.9 -2.7 -0.5
C -0.2 -0.4 -0.1
C 1.1 -0.2 -0.2
C 1.7 1.2 -0.1
C 2.1 -1.4 -0.3
H -1.7 0.1 2.1
H -1.9 1.8 1.4
H -3.2 0.6 1.3
H -1.9 0.5 -1.9
H 1.0 2.0 -0.0
H 2.4 1.3 0.7
H 2.3 1.4 -1.1
H 1.5 -2.3 -0.4
H 2.6 -1.3 -1.2
H 2.8 -1.4 0.5

Changing bonds at start, saddle and product (Å; atoms numbered as listed): S5-H13 1.34, 2.50, 3.50; C2-C6 2.45, 1.83, 1.49; O3-H13 2.14, 0.97, 0.96